[1,3] hydrogen shift, calculated (electronic energies, gas phase; closed-shell steps only; ±0.6 kcal/mol)

(reaction energy, barrier; kcal/mol)
C=CCC(=O)OCS | C=C/C=C(/O)OCS | 24.5 | 72.4
C/C(=N/O)C(C)F | C=C(NO)C(C)F | 14.3 | 70.3
C=C(N)CC(Cl)OC | [CH-]=C([NH3+])CC(Cl)OC | 67.0 | 73.7
COc1ccc(S(C)=O)o1 | [CH2-][S+](O)c1ccc(OC)o1 | 29.2 | 51.5
C=C1N/C(=C/C)SC(C)(C)O1 | C/C=C1/N=C(C)OC(C)(C)S1 | -18.1 | 53.2
CC(C)c1ccc(N)o1 | CC(C)C1=CCC(=N)O1 | 2.2 | 78.5